Partners for CCCOC(C)=O: lowest calculated barriers found (electronic energies, gas phase; reactants and products apart; machine-learned potential)

| partner | products | barrier (eV) | reaction energy (eV) |
|---|---|---|---|
| boron trifluoride | CC(=O)F.CCCOB(F)F | 1.08 ± 0.03 | 0.45 ± 0.03 |
| methanol | CCCOC(C)(O)OC | 1.69 ± 0.02 | 0.03 ± 0.02 |
| methanethiol | CCCOC(C)(O)SC | 1.72 ± 0.03 | 0.16 ± 0.03 |
| water | CCCOC(C)(O)O | 1.88 ± 0.01 | 0.17 ± 0.01 |
| ammonia | CCCOC(C)(N)O | 1.89 ± 0.03 | 0.21 ± 0.02 |
| 1-methoxybutadiene | CCCO[C@]1(C)OCC=C[C@H]1OC | 1.99 ± 0.02 | -0.04 ± 0.02 |
| ethanol | CCCO.CCOC(C)=O | 2.00 ± 0.02 | 0.00 ± 0.02 |